Isomers by computed energy, kJ/mol (gas phase, electronic energies; best shapes found; machine-learned potential, ±1.3 kJ/mol)

C=C1C=COCC1 < C=C/C(C)=C/C=O < O=CC=C1CCC1 < C=CC(=C)/C=C\O < CC1C/C1=C/C=O < C=C1[C@H](C)[C@@H]1C=O
0, 11, 46, 49, 97, 103

---

COC(C)(N)CS[O-] < CS(=O)CC(C)(N)[O-] < C=S([O-])CC(C)(N)O < C/S([O-])=C/C(C)(N)O < [CH2-]C(N)(O)CS(C)=O
0, 3, 25, 52, 136